Computed reactions and barriers (gas phase, no zero-point energy; reactants and products apart; closed-shell steps only)

C[C@@H]1C(=[CH2:1])[C@@H:4](C)[S:3]C=[CH:2]1>>C[C@@H]1/C(=[CH:4]\C)[CH2:1][C@H:2]1C=[S:3]
broken S3–C4; formed C1–C2
barrier 53.2 ± 0.6 kcal/mol; energy change 23.6 ± 0.6 kcal/mol

C[C@@H]1C(=[CH2:1])[C@@H:4](C)[S:3]C=[CH:2]1>>C[C@@H]1/C(=[CH:4]/C)[CH2:1][C@@H:2]1C=[S:3]
broken S3–C4; formed C1–C2
barrier 56.1 ± 0.6 kcal/mol; energy change 24.0 ± 0.6 kcal/mol

C=C1[C@@H](C)[CH:1]=C[S:2][C@@H:3]1[CH3:4]>>C=C(C(C)[CH2:1]C=[S:2])[CH:3]=[CH2:4]
broken S2–C3, C4–H5; formed C1–H5
barrier 60.4 ± 0.7 kcal/mol; energy change 20.6 ± 0.6 kcal/mol


CO[C@H:1]([Cl:2])[C@H:3](C)O>>CO/[CH:1]=[C:3](\C)O.[ClH:2]
broken C1–Cl2, C3–H4; formed Cl2–H4
barrier 44.8 ± 0.5 kcal/mol; energy change 22.4 ± 0.5 kcal/mol

C[C@H](O)[C@H:3]([O:2][CH3:1])[Cl:4]>>CC(O)[CH:3]=[O:2].[CH3:1][Cl:4]
broken C1–O2, C3–Cl4; formed C1–Cl4
barrier 75.3 ± 0.5 kcal/mol; energy change 8.6 ± 0.5 kcal/mol

CO[C@H](Cl)[C@H:1]([CH3:2])[OH:3]>>COC(Cl)[CH:1]=[CH2:2].[OH2:3]
broken C1–O3, C2–H4; formed O3–H4
barrier 76.1 ± 0.5 kcal/mol; energy change 18.2 ± 0.5 kcal/mol

CO[C@H:1](Cl)[C@H:2](C)[OH:3]>>CO/[C:1](Cl)=[CH:2]\C.[OH2:3]
broken C1–H4, C2–O3; formed O3–H4
barrier 78.2 ± 0.5 kcal/mol; energy change 17.4 ± 0.5 kcal/mol

CO[C@H:1](Cl)[C@H:2](C)[OH:3]>>CO[CH2:1]Cl.C[CH:2]=[O:3]
broken C1–C2, O3–H4; formed C1–H4
barrier 100.8 ± 0.5 kcal/mol; energy change 18.9 ± 0.5 kcal/mol


CC(C)[C@H]([C@H](C)O)[C@H:1]1[CH2:2][O:3]1>>CC(C)[C@H]([C@H](C)O)[CH2:1][CH:2]=[O:3]
broken C1–O3, C2–H4; formed C1–H4
barrier 62.4 ± 2.0 kcal/mol; energy change -22.2 ± 0.4 kcal/mol

CC(C)[C@H]([C@H](C)O)[C@H:1]1[CH2:2][O:3]1>>CC(C)[C@H]([C@H](C)O)[C:1]([CH3:2])=[O:3]
broken C1–H4, C2–O3; formed C2–H4
barrier 68.4 ± 2.1 kcal/mol; energy change -30.4 ± 0.4 kcal/mol

CC(C)[C@@H:1]([C@H]1CO1)[C@H:2](C)[OH:3]>>CC(C)[CH2:1]C1CO1.C[CH:2]=[O:3]
broken C1–C2, O3–H4; formed C1–H4
barrier 90.2 ± 0.4 kcal/mol; energy change 11.8 ± 0.4 kcal/mol


C(=N/[SH:3])/[O:2][CH3:1]>>C(=N/[SH+:3][CH3:1])/[O-:2]
broken C1–O2; formed C1–S3
barrier 54.8 ± 0.4 kcal/mol; energy change 5.2 ± 0.3 kcal/mol


C[C:1]1=[C:2](O/C(N)=C/F)[C:3]1=O>>C[C:1]#[C:2]O/C(N)=C/F.[O+]#[C-:3]
broken C1–C3, C2–C3
barrier 48.8 ± 0.7 kcal/mol; energy change 10.0 ± 0.7 kcal/mol

C[C:1]1=C(O/C(N)=[CH:2]/F)C1=O>>C[C@@:1]12C([O-])=C1OC(=[NH2+])[C@@H:2]2F
formed C1–C2
barrier 54.1 ± 0.8 kcal/mol; energy change 28.7 ± 0.7 kcal/mol

CC1=C([O:1]/[C:2](=C/F)[NH2:3])C1=O>>CC1=C([OH:1])C1=O.FC=[C:2]=[NH:3]
broken O1–C2, N3–H4; formed O1–H4
barrier 56.5 ± 0.7 kcal/mol; energy change 29.9 ± 0.7 kcal/mol

C[C:1]1=C([O:2]/[C:3](=C/F)[NH2:4])C1=O>>C[CH:1]1C(=O)C1=[O:2].FC=[C:3]=[NH:4]
broken O2–C3, N4–H5; formed C1–H5
barrier 64.0 ± 0.9 kcal/mol; energy change 44.5 ± 0.7 kcal/mol

CC1=[C:1](O/[C:2](N)=[CH:3]/F)C1=[O:4]>>CC1=C2[C@:1]13O[C@@:2]3(N)[C@H:3](F)[O:4]2
formed C1–C2, C3–O4
barrier 74.0 ± 0.7 kcal/mol; energy change 51.2 ± 0.7 kcal/mol

C[C:1]1=C(O/C(=C/F)[NH2:2])C1=[O:3]>>C[C:1]12C(=C1[OH:3])O/C(=C/F)[NH:2]2
broken N2–H4; formed C1–N2, O3–H4
barrier 78.0 ± 0.7 kcal/mol; energy change 39.4 ± 0.7 kcal/mol


CC[O:1][CH2:2][NH:3]C(=O)C(F)OC>>CC[OH:1].COC(F)C(=O)[N:3]=[CH2:2]
broken O1–C2, N3–H4; formed O1–H4
barrier 56.0 ± 0.8 kcal/mol; energy change 30.2 ± 0.8 kcal/mol

CCOCNC(=[O:1])[CH:2](F)[O:3][CH3:4]>>CCOCN/C([OH:1])=[CH:2]\F.[O:3]=[CH2:4]
broken C2–O3, C4–H5; formed O1–H5
barrier 75.6 ± 0.8 kcal/mol; energy change 43.4 ± 0.8 kcal/mol

COC(F)C([NH:4][CH2:3][O:2][CH2:1]C)=[O:5]>>COC(F)C(=[NH:4])[O:5][CH2:1]C.[O:2]=[CH2:3]
broken C1–O2, C3–N4; formed C1–O5
barrier 85.5 ± 0.8 kcal/mol; energy change 28.4 ± 0.8 kcal/mol

CCOC[NH:1]C(=O)[CH:2](F)OC>>CCOC[NH2+:1]/C([O-])=[C:2](\F)OC
broken C2–H3; formed N1–H3
barrier 89.0 ± 0.8 kcal/mol; energy change 51.6 ± 0.8 kcal/mol


N#CC(=[O:1])[C:2]1(Br)N=[C:3]1N>>N#Cc1[o:1][c:3](N)n[c:2]1Br
broken C2–C3; formed O1–C3
barrier 34.5 ± 0.6 kcal/mol; energy change -38.4 ± 0.7 kcal/mol

N#CC(=O)[C:1]1([Br:2])N=C1[NH2:3]>>N#CC(=O)[C:1]1=NC1=[NH:3].[BrH:2]
broken C1–Br2, N3–H4; formed Br2–H4
barrier 38.0 ± 0.6 kcal/mol; energy change 39.5 ± 0.6 kcal/mol

N#CC(=[O:1])[C:2]1(Br)N=[C:3]1[NH2:4]>>N#C/C([OH:1])=[C:2](/Br)N=[C:3]=[NH:4]
broken C2–C3, N4–H5; formed O1–H5
barrier 54.7 ± 0.6 kcal/mol; energy change -12.5 ± 0.6 kcal/mol

N[C:4]1=N[C:3]1(Br)[C:2](=O)C#[N:1]>>N[C:4]1([N:1]=C=[C:2]=O)N=[C:3]1Br
broken C2–C3; formed N1–C4
barrier 58.0 ± 0.6 kcal/mol; energy change 51.6 ± 0.6 kcal/mol

O=C(C1(Br)C([NH2:4])=[N:3]1)[C:2]#[N:1]>>O=C1C2(Br)C(=[NH:4])[N:3]2[C:2]1=[NH:1]
broken N4–H5; formed N1–H5, C2–N3
barrier 65.5 ± 0.6 kcal/mol; energy change 27.7 ± 0.6 kcal/mol


CC1=C[C:1](=N)[CH2:2]1.C[N:3]1CCC1>>CC(/C=[C:1](/[NH-])[N+:3]1(C)CCC1)=[CH2:2]
broken C1–C2; formed C1–N3
barrier 37.2 ± 0.8 kcal/mol; energy change 8.8 ± 0.8 kcal/mol

C[C:1]1=CC(=N)[CH2:2]1.C[N:3]1CCC1>>C/[C:1](=C/C([NH-])=[CH2:2])[N+:3]1(C)CCC1
broken C1–C2; formed C1–N3
barrier 58.4 ± 0.8 kcal/mol; energy change 23.6 ± 0.8 kcal/mol